Loss of acetylene, calculated (electronic energies, gas phase; products apart; closed-shell steps only; machine-learned potential)

(reaction energy, barrier; kcal/mol)
- C#CC1(NS)CC1 → C#C.SN=C1CC1: 33.1 ± 0.5, 94.3 ± 0.5
- C#CC/C=C(\O)CC → C#C.C=CC(=O)CC: 17.2 ± 0.3, 52.0 ± 0.4
- C=CC(N=C)NOC → C#C.C/N=C/NOC: 32.4 ± 0.6, 71.3 ± 0.6
- C=CO[C@@]1(C)CCO[C@@H]1N → C#C.C[C@]1(O)CCO[C@@H]1N: 30.7 ± 0.7, 82.9 ± 0.7
- C=COC(=C=CC)O[SiH3] → C#C.C/C=C/C(=O)O[SiH3]: -14.2 ± 0.6, 46.6 ± 0.6